Computed reactions, easiest found (gas phase, no zero-point energy; products apart; closed-shell steps only; ±0.7 kcal/mol)

From N#CCC(=N)OCC1CCC1

| product | barrier (kcal/mol) | reaction energy (kcal/mol) | kind |
|---|---|---|---|
| N#CCC#N.OCC1CCC1 | 66 | 18 |  |

From CP(C)CC(=N)OCCC#N

| product | barrier (kcal/mol) | reaction energy (kcal/mol) | kind |
|---|---|---|---|
| C=C(N)OCCC#N.C=PC | 53 | 43 |  |
| CP(C)/C=C(\N)OCCC#N | 68 | 11 | [1,3] hydrogen shift |
| CP(C)C=C=N.N#CCCO | 79 | 36 |  |
| CP(C)CC(=N)OCC=C=N | 98 | 28 |  |
| C=PC.CC(=N)OCCC#N | 99 | 30 |  |
| CP(C)C.N#CCCOC#N | 108 | 31 |  |

From CC(=N)OCCC#N

| product | barrier (kcal/mol) | reaction energy (kcal/mol) | kind |
|---|---|---|---|
| C=CC#N.CC(N)=O | 39 | 5 |  |
| C=CC#N.CC(=N)O | 69 | 16 |  |
| CC(=N)OCC=C=N | 94 | 27 |  |
| C.N#CCCOC#N | 109 | 29 | loss of methane |

From CC(=O)CCOC(=N)CF

| product | barrier (kcal/mol) | reaction energy (kcal/mol) | kind |
|---|---|---|---|
| C=CC(C)=O.NC(=O)CF | 54 | 2 |  |
| CC(=O)CCO.N#CCF | 69 | 15 |  |
| C/C(O)=C\COC(=N)CF | 72 | 11 | [1,3] hydrogen shift |
| C=C(O)CCOC(=N)CF | 74 | 12 | [1,3] hydrogen shift |
| CC1=CCOC(CF)NO1 | 81 | 54 |  |
| CC(=O)CC=O.N=CCF | 93 | 23 |  |
| CC(=O)CCOC#N.CF | 112 | 28 | loss of fluoromethane |

From COC(=O)COC(=N)Cc1ccccc1

| product | barrier (kcal/mol) | reaction energy (kcal/mol) | kind |
|---|---|---|---|
| COC(=O)COC1=N[C@@H]2C=CC=C[C@H]2C1 | 108 | 27 |  |

From CCCOC(=N)CC(=O)O

| product | barrier (kcal/mol) | reaction energy (kcal/mol) | kind |
|---|---|---|---|
| C=C(N)OCCC.O=C=O | 37 | 5 | loss of carbon dioxide |
| C=CC.NC(=O)CC(=O)O | 52 | 2 | loss of propene |
| C=C(O)O.CCCOC#N | 59 | 51 |  |
| CCCO/C(N)=C/C(=O)O | 59 | -3 | [1,3] hydrogen shift |
| CCCOC(C)=N.O=C=O | 78 | -7 | loss of carbon dioxide |
| CC(=O)O.CCCOC#N | 105 | 24 | loss of acetic acid |

From CC(=N)OCCc1ccccc1

| product | barrier (kcal/mol) | reaction energy (kcal/mol) | kind |
|---|---|---|---|
| C=C(N)OCCc1ccccc1 | 71 | 12 | [1,3] hydrogen shift |
| C=C=N.OCCc1ccccc1 | 83 | 38 |  |

From COC(=N)CS

| product | barrier (kcal/mol) | reaction energy (kcal/mol) | kind |
|---|---|---|---|
| CNC(=O)CS | 58 | -17 | [1,3] shift of a group |
| CO/C(N)=C\S | 68 | 14 | [1,3] hydrogen shift |
| CO.N=C=CS | 78 | 40 | loss of methanol |
| C=O.N[C]CS | 89 | 57 | loss of formaldehyde |
| COC#N.CS | 105 | 28 | loss of methanethiol |